Easiest computed reactions found for CP(C)CCl, by partner (gas phase, electronic energies; reactants and products apart; closed-shell steps only)

| partner | products | barrier (kJ/mol) | reaction energy (kJ/mol) |
|---|---|---|---|
| methylenetrimethylphosphorane | CP(C)C(Cl)P(C)(C)(C)C | 101 ± 3 | -2 ± 3 |
| cyclopentadiene | CP(C)C[C@@H]1CC=C[C@@H]1Cl | 199 ± 4 | -88 ± 3 |
| isoprene | C/C=C(/C)CC(Cl)P(C)C | 219 ± 9 | -92 ± 3 |
| N,N-dimethylvinylamine | C[C@@H]([C@@H](Cl)P(C)C)N(C)C | 225 ± 3 | -71 ± 3 |
| hydrogen fluoride | CCl.CP(C)F | 277 ± 2 | -51 ± 2 |
| water | CCl.CP(C)O | 296 ± 2 | -28 ± 2 |
| methanol | CCl.COP(C)C | 307 ± 2 | -35 ± 2 |
| methyl vinyl ether | CO[C@@H](C)[C@H](Cl)P(C)C | 314 ± 3 | -91 ± 3 |
| hydrazine | CCl.CP(C)NN | 323 ± 2 | -20 ± 2 |
| formic acid | CP(C)OC(O)CCl | 324 ± 2 | -42 ± 2 |